Isomers by computed energy, kcal/mol (gas phase, no zero-point energy; best shapes found)

OC/N=C\C1=NCS1 < C=N/C=C1/SN1CO < C=N/C=C1/SCN1O < C=N/C=C(/[S-])[N+](=C)O < ON1CSC12C=NC2
0, 25 ± 1, 38 ± 1, 42 ± 1, 46 ± 1

---

Nc1ccc(C2CC(=O)OC2=O)cc1 < Nc1ccc(C(=C=O)CC(=O)O)cc1 < Nc1ccc(C(C=C=O)C(=O)O)cc1 < N=C1C=CC(C2CC(=O)OC2=O)=CC1
0, 23 ± 1, 24 ± 1, 28 ± 1

---

CC1=NC=COC1 < CC1=COCC=N1 < C=C1COC=CN1 < C=C(C)/N=C\C=O < C[C@H]1N=C[C@@H]2O[C@H]12 < CC1=NCC=[O+][CH-]1
0, 2 ± 1, 6 ± 1, 9 ± 1, 12 ± 1, 34 ± 1

---

CC(C)(C)C1CC(=O)OC1=O < CC(C)(C)C1C=C(O)OC1=O < CC(C)(C)C(C=C=O)C(=O)O < CC(C)(C)C(=C=O)CC(=O)O
0, 21 ± 1, 25 ± 1, 26 ± 1

---

O=C1CCC(=O)O1 < O=C1CC=C(O)O1 < O=C=CCC(=O)O
0, 21 ± 1, 24 ± 1

---

B/C(=N\C)NC(C)C=O < B/C(=N\C(C)C=O)NC < [BH2-]=C(NC)NC(C)C#[O+]
0, 1 ± 1, 25 ± 2

---

C=C/N=C(/CCC)OC=O < C=C=NC(CCC)C(=O)O < C=C=NC(O)(C=O)CCC < C=C=N/C(=C\CC)C(O)O < C=C=N[C@]1(CCC)O[C@@H]1O
0, 1 ± 1, 18 ± 1, 24 ± 1, 33 ± 1

---

C/[O+]=C/c1ccncc1 < C=[O+]Cc1ccncc1 < C[O+]=C=C1C=CNC=C1
0, 16 ± 1, 26 ± 1

---

COC(=O)C(C)OCO < CO[C@]1(O)OCO[C@H]1C < C=CC(O)(OC)OCO
0, 8 ± 1, 21 ± 1

---

O=C1CO[C@H](O)[C@H]1Cl < O=C(CO)/C(Cl)=C/O < O=C/C(Cl)=C(/O)CO < O=C/C(O)=C(/Cl)CO < O/C=C(Cl)/C(O)=C\O < O/C=C(\Cl)C1(O)CO1
0, 4 ± 1, 9 ± 1, 11 ± 1, 19 ± 1, 28 ± 1